Isomers, calculated energies in kJ/mol (gas phase, electronic energies; best shapes found)

isomer,energy
COP=C(C)C,0
COP1CC1C,13 ± 2
C=C(C)POC,28 ± 2
COC1(C)CP1,82 ± 2

isomer,energy
C=CCCC(=O)/N=C/N,0
NC/N=C1/CCC=CO1,46 ± 3
NC/N=C/C/C=C\C=O,107 ± 3
NCN=C=CCCC=O,134 ± 3

isomer,energy
CP(O)C1=CSCC1,0
C/C=C(\C=S)P(C)O,66 ± 2
C/C=C\C=[S+]/P(C)[O-],104 ± 2
C/C=C1\C(S)OP1C,118 ± 2

isomer,energy
CCP(C)[C@]1(N)CCC[C@H]1Cl,0
CCP(C)[C@]1(N)CC[C@]1(C)Cl,60 ± 3
C=C(Cl)C(N)(CC)P(C)CC,75 ± 3

isomer,energy
C=CO[Si](C)(C)Cl,0
C[Si](C)(O)/C=C/Cl,98 ± 2
C[Si](C)(Cl)C1CO1,177 ± 2
C[Si]1(C)OC1CCl,229 ± 2
C[Si](C)=[O+][CH-]CCl,387 ± 9
C=[Si](C)C(O)CCl,388 ± 2

isomer,energy
C=N/C=C\SCCl,0
CN=C=CCSCl,27 ± 2
CN=C=CSCCl,28 ± 2
C=[S+][CH-]/C(Cl)=N\C,103 ± 2
C/N=C/[CH-]/[S+]=C\Cl,113 ± 2

isomer,energy
C/C(Cl)=C(/C#N)C(C)F,0
C[C@H](Cl)[C@H](C#N)/C=C/F,20 ± 3
C[C@H](Cl)[C@@]1(C#N)C[C@H]1F,47 ± 3

isomer,energy
CCC1=NOC(C)(C)O1,0
C=C(C)ONC(=O)CC,55 ± 3
C=C(C)O/N=C(/O)CC,74 ± 3
C=C1CC(O)(CC)NO1,78 ± 3
C/C=C1/NOC(C)(C)O1,84 ± 3
C=C(C)ON/C(O)=C/C,143 ± 3

isomer,energy
C=C(C)C(=O)C(=O)O,0
C=C=C(OC)C(=O)O,152 ± 1
C=CC1(OC)OC1=O,180 ± 1
C#CC(OC)=C(O)O,250 ± 1

isomer,energy
C=C(C=S)C(F)SC,0
C=C=CSC(F)SC,86 ± 2
C#CSC(F)SCC,99 ± 2
C=C[CH-]/[S+]=C(\F)SC,154 ± 2
C=C1[CH-][SH+]C(F)SC1,182 ± 2